Easiest reactions found, calculated (electronic energies, gas phase; reactants and products apart; closed-shell steps only; from a machine-learned potential)

Reactions of C=C(C)C(O)(CC)C(C)(C)C

| product | reaction energy (kJ/mol) | barrier (kJ/mol) |
|---|---|---|
| C=C(C)C(=O)C(C)(C)C.CC | 30 ± 2 | 360 ± 2 |

Reactions of CCOC(CO)CB(N)CN

| product | reaction energy (kJ/mol) | barrier (kJ/mol) |
|---|---|---|
| CCO.NCB(N)/C=C/CO | 72 ± 3 | 278 ± 3 |
| C[C@@H](CO)O[C@@H](C)B(N)CN | 13 ± 3 | 328 ± 3 |
| CCOC(CO)CB=N.CN | 147 ± 3 | 352 ± 3 |
| CCOC(C)CO.N=BCN | 138 ± 3 | 381 ± 3 |
| CCO[C@H]1CB(N)[C@@H](N)C1.O | -20 ± 3 | 384 ± 9 |
| C=O.CCOCCB(N)CN | 83 ± 3 | 435 ± 3 |

Reactions of O=C(S)C1=C=[PH2]1

| product | reaction energy (kJ/mol) | barrier (kJ/mol) |
|---|---|---|
| O=C(S)C1=[PH]=C1 | -153 ± 2 | 23 ± 2 |

Reactions of CCCC(=N)Br.FCC12C=C1N2

| product | reaction energy (kJ/mol) | barrier (kJ/mol) |
|---|---|---|
| CCCC#N.FCC1(Br)C=CN1 | -251 ± 4 | 75 ± 4 |

Reactions of CCN(C)C(C)CS

| product | reaction energy (kJ/mol) | barrier (kJ/mol) |
|---|---|---|
| C=C.CNC(C)CS | 84 ± 2 | 291 ± 2 |
| C=S.CCN(C)CC | 118 ± 2 | 327 ± 2 |

Reactions of C[C@]1(NS)CC[C@@H]1[SiH3]

| product | reaction energy (kJ/mol) | barrier (kJ/mol) |
|---|---|---|
| C/C(=C/[SiH3])NS.C=C | 75 ± 2 | 282 ± 9 |
| C/C(CCC[SiH3])=N/S | -53 ± 2 | 339 ± 2 |
| CCC([SiH3])/C(C)=N\S | -53 ± 2 | 356 ± 2 |
| CCC([SiH3])/C(C)=N/S | -57 ± 2 | 360 ± 2 |
| C.[SiH3]C1CC/C1=N\S | 47 ± 2 | 379 ± 9 |

Reactions of C=CC(C)(S)NC

| product | reaction energy (kJ/mol) | barrier (kJ/mol) |
|---|---|---|
| C=CC(C)([S-])[NH2+]C | 69 ± 2 | 121 ± 2 |
| CN[C@]1(C)S[C@H]1C | -24 ± 2 | 237 ± 2 |
| C[C@H]1N(C)[C@]1(C)S | 24 ± 2 | 318 ± 2 |

Reactions of C=C1CCNB1C

| product | reaction energy (kJ/mol) | barrier (kJ/mol) |
|---|---|---|
| C=C1CC=[NH+][BH-]1C | 136 ± 2 | 297 ± 2 |
| CB1NC[C@H]2C[C@@H]12 | 23 ± 2 | 311 ± 9 |
| C.C=C1B=NCC1 | 329 ± 2 | 365 ± 2 |
| C=CC(=C)B(C)N | 32 ± 2 | 419 ± 2 |

Reactions of C=N[C@H](SC)[C@H](C)NCS

| product | reaction energy (kJ/mol) | barrier (kJ/mol) |
|---|---|---|
| C=N[C@H](SC)[C@H](C)[NH2+]C[S-] | 74 ± 3 | 129 ± 3 |

Reactions of C[C@H]1N=N[C@H]1O

| product | reaction energy (kJ/mol) | barrier (kJ/mol) |
|---|---|---|
| C/C=N\N=C\O | -87 ± 2 | 121 ± 2 |
| C/C=C/O.N#N | -237 ± 2 | 142 ± 9 |
| C/C=N/N=C\O | -103 ± 2 | 170 ± 2 |
| CC(C=O)N=N | -42 ± 2 | 236 ± 2 |

Reactions of C[C@H]1NS[C@H](F)SC1=O

| product | reaction energy (kJ/mol) | barrier (kJ/mol) |
|---|---|---|
| CC(NSC=S)C(=O)F | -13 ± 3 | 228 ± 3 |
| C[C@H]1N2S[C@H](F)S[C@]12O | 91 ± 3 | 286 ± 3 |
| C[C@H]1N2S[C@H](F)S[C@@]12O | 108 ± 3 | 289 ± 3 |
| CC1=C(O)SC(F)SN1 | 59 ± 3 | 309 ± 3 |
| CC(=N)C(=O)SC(F)S | 16 ± 3 | 331 ± 9 |

Reactions of CC/N=C/C[BH2-]OC1=[NH+]C(O)O1

| product | reaction energy (kJ/mol) | barrier (kJ/mol) |
|---|---|---|
| CC/N=C/CBO[C@H]1N[C@H](O)O1 | -89 ± 4 | 86 ± 4 |
| BC/C=N/CC.N=CO.O=C=O | -14 ± 4 | 109 ± 4 |
| BO[C@]1(C/C=N/CC)N[C@H](O)O1 | -62 ± 4 | 159 ± 4 |